Easiest reactions found, calculated (electronic energies, gas phase; products apart; machine-learned potential)

**CON(C(=S)Cl)C(F)=C=S**

| product | barrier (kJ/mol) | reaction energy (kJ/mol) | kind |
|---|---|---|---|
| CO[n+]1c(Cl)sc([S-])c1F | 10 ± 3 | -57 ± 3 | ring closure (ring of 5) |
| C=O.F/C(C=S)=N\C(=S)Cl | 125 ± 3 | -162 ± 3 | loss of formaldehyde |
| CO/N=C(\Cl)SSC#CF | 126 ± 3 | 60 ± 3 | [3,3] sigmatropic shift |
| COC(=S)/C(F)=N\C(=S)Cl | 180 ± 9 | -265 ± 3 | [1,3] shift of a group |